Reactions found by calculation (electronic energies, gas phase; reactants and products apart; machine-learned potential, ±0.03 eV)

reactant: C[C:1](OCCl)=[O:2].[N+](#[CH:3])[O-:4]
product: C[C:1]1(OCCl)[O:2][CH:3]=N[O:4]1
bonds: formed C1–O4, O2–C3
barrier: 1.02 eV
reaction energy: -1.14 eV

reactant: C[C:2](=O)[O:1]CCl.[N+](#[CH:3])[O-:4]
product: C[C:2](=O)[O:4]/N=[CH:3]\[O:1]CCl
bonds: broken O1–C2; formed O1–C3, C2–O4
barrier: 1.81 eV
reaction energy: -0.95 eV

reactant: C[C:1](OCCl)=[O:2].[O-][N+]#[CH:3]
product: C[C:1](OCCl)([OH:2])[C:3]#[N+][O-]
bonds: broken C3–H4; formed C1–C3, O2–H4
barrier: 1.93 eV
reaction energy: 0.13 eV

reactant: O=C(OCCl)[CH3:1].[N+](#[CH:2])[O-:3]
product: O=C(OCCl)[CH2:1]/[CH:2]=N\[OH:3]
bonds: broken C1–H4; formed C1–C2, H4–O3
barrier: 2.06 eV
reaction energy: -1.32 eV

reactant: CC(=O)OCCl.[N+](#[CH:1])[O-:2]
product: CC(=O)OCCl.[N+](#[C-:1])[OH:2]
bonds: broken C1–H3; formed O2–H3
barrier: 3.13 eV
reaction energy: 0.64 eV

* * *

reactant: COC(=O)C[C:1]#[CH:2].[N+](#[CH:3])[O-:4]
product: COC(=O)C[c:1]1[cH:2][cH:3]n[o:4]1
bonds: formed C1–O4, C2–C3
barrier: 0.59 eV
reaction energy: -3.53 eV

reactant: C#CC[C:1](OC)=[O:2].[N+](#[CH:3])[O-:4]
product: C#CC[C:1]1(OC)[O:2][CH:3]=N[O:4]1
bonds: formed C1–O4, O2–C3
barrier: 0.92 eV
reaction energy: -1.11 eV

reactant: C#CC[C:1](=O)[O:2]C.[N+](#[CH:3])[O-:4]
product: C#CC[C:1](=O)[O:4]/N=[CH:3]\[O:2]C
bonds: broken C1–O2; formed C1–O4, O2–C3
barrier: 1.72 eV
reaction energy: -0.93 eV

* * *

reactant: CO[C:1](CO)=[O:2].c1c[cH:4]o[cH:3]1
product: CO[C@@:1]1(CO)[O:2][C@@H:4]2C=C[C@H:3]1O2
bonds: formed C1–C3, O2–C4
barrier: 1.66 eV
reaction energy: 0.95 eV

reactant: COC(=O)C[OH:1].c1c[cH:2][cH:3]o1
product: COC(=O)C[O:1][CH:2]1C=CO[CH2:3]1
bonds: broken O1–H4; formed O1–C2, H4–C3
barrier: 2.52 eV
reaction energy: 0.19 eV

reactant: COC(=O)C[OH:1].c1c[cH:2][cH:3]o1
product: COC(=O)C[O:1][CH:3]1OC=C[CH2:2]1
bonds: broken O1–H4; formed O1–C3, H4–C2
barrier: 2.68 eV
reaction energy: -0.09 eV

reactant: CO[C:1](CO)=[O:2].c1c[cH:3]co1
product: CO[C:1](CO)([OH:2])[c:3]1ccoc1
bonds: broken C3–H4; formed C1–C3, O2–H4
barrier: 3.19 eV
reaction energy: 0.03 eV

* * *

reactant: CO[C:1](CSC)=[O:2].c1c[cH:4]o[cH:3]1
product: CO[C@:1]1(CSC)[O:2][C@H:4]2C=C[C@@H:3]1O2
bonds: formed C1–C3, O2–C4
barrier: 1.83 eV
reaction energy: 0.92 eV

reactant: COC([CH2:1]SC)=[O:2].c1c[cH:3][cH:4]o1
product: CO/C(=[CH:1]/SC)[O:2][CH:4]1OC=C[CH2:3]1
bonds: broken C1–H5; formed O2–C4, H5–C3
barrier: 2.30 eV
reaction energy: 0.98 eV

reactant: COC([CH2:1]SC)=[O:2].c1c[cH:3][cH:4]o1
product: CO/C(=[CH:1]\SC)[O:2][CH:3]1C=CO[CH2:4]1
bonds: broken C1–H5; formed O2–C3, H5–C4
barrier: 2.32 eV
reaction energy: 1.25 eV

reactant: CSC[C:1](=O)[O:2]C.c1co[cH:3]c1
product: CSC[C:1](=O)[c:3]1ccco1.C[OH:2]
bonds: broken C1–O2, C3–H4; formed C1–C3, O2–H4
barrier: 2.99 eV
reaction energy: 0.43 eV

reactant: COC([CH2:1]SC)=[O:2].c1ccoc1
product: CO/C(=[CH:1]/SC)[OH:2].c1ccoc1
bonds: broken C1–H3; formed O2–H3
barrier: 3.27 eV
reaction energy: 0.94 eV